Isomers, calculated energies in kJ/mol (gas phase, electronic energies; best shapes found; machine-learned potential)

CC#CC1=CCCC1 < C=C=C=C1CCCC1 < C=C=C1[C@@H]2CCC[C@H]12 < C=C=C[C@]12CC[C@H]1C2
0, 55 ± 1, 104 ± 1, 141 ± 1

C[C@H]1C[C@@H](N)[C@H](S)C1 < C[C@H]1CCN[C@H](S)C1 < C[C@H]1CCN[C@@H]1CS < C[C@H]1CCN[C@H]1CS < CC(CC=S)CCN < CC(/C=C/S)CCN
0, 1 ± 2, 25 ± 2, 28 ± 2, 77 ± 2, 78 ± 2

CCO/C(=N/C(=O)F)C(F)S < CCOC1=N[C@](O)(F)S[C@@H]1F < CCOC(/N=C(\O)F)=C(\F)S
0, 1 ± 3, 92 ± 3

CCCC1=C(C)N=NCC1S < CC[C@]1([C@H]2CN=NS2)C[C@@H]1C < C[C@H]1C[C@@]12[C@@H](C)N=NC[C@H]2S < C[C@H]1C[C@@]12[C@@H](C)[NH+]=NC[C@H]2[S-]
0, 26 ± 3, 62 ± 3, 185 ± 3

CC(=N)N(C)CF < CN/C(C)=N/CF < C/N=C(\C)NCF < C=C(N)N(C)CF
0, 2 ± 2, 4 ± 2, 36 ± 2

CC1OCN(C)CC(=O)S1 < C=CSC(=O)CN(C)CO < CC(=S)OCN(C)CC=O < C=COCN(C)CC(O)=S < C=C(O)SC(C)O/C=N\C < C=NCOC(C)SC(=C)O
0, 33 ± 3, 37 ± 3, 66 ± 3, 75 ± 3, 104 ± 3